Isomers, calculated energies in kcal/mol (gas phase, electronic energies; best shapes found; machine-learned potential, ±0.8 kcal/mol)

C/C=C(/P)P([O-])/[N+](C)=C\CC < C=C/C(P)=P/ON(C)CCC < C/C=C(/P)P1ON(C)C1CC
0.0, 40.5, 40.8